Addition: 10 computed examples (electronic energies, gas phase; relative to separate molecules; closed-shell steps only; ±0.8 kcal/mol)

(reaction energy, barrier; kcal/mol)
CC#CPCC.NC(=S)C1=CS1>>CCP=C=C(C)C1(C(N)=S)CS1  -59.7  8.6
O=C1CCNN1.S=CCl>>O=C1CCNN1C(S)Cl  -16.9  25.2
C/C=C/CPC.O=C1CSP1>>CCC(CPC)P1SCC1=O  -27.1  26.5
N=C(F)N=C=S.NC/C=C/NO>>N=C(F)NC(=S)C(/C=N\O)CN  -34.2  26.9
C=C=C(C)C=C.O=C(S)Cl>>C=CC(=C)C(=C)C(O)(S)Cl  -11.5  34.0
CC(C=O)CBr.OPC1CC1>>C[C@@H](CBr)[C@@H](O)OPC1CC1  -12.8  35.2
CC(=C=O)PO.CC(O)/C=C/S>>CC(=C=O)P(O)[C@@H](CS)[C@H](C)O  -28.9  35.4
CC(C)C(N)Cl.N#COC1=NC1>>CC(C)C(Cl)NC(=N)OC1=NC1  -35.7  39.4
O=C(Cl)C1=NOO1.O=C(O)C1NO1>>O=C(O[C@@]1(C(=O)Cl)NOO1)[C@H]1NO1  +5.1  48.9
C=C(O)C(C)N.CNCSS>>CNCSSC[C@@H](O)[C@H](C)N  -19.8  55.2